Computed reactant, transition state and product (electronic energies, gas phase; ±0.4 kcal/mol)

CC(C)(O)NN → CC(C)=O.NN (loss of acetone)

Reactant (Å):
C 0.2 -1.5 -0.3
C 0.1 0.0 -0.5
C -1.3 0.5 -0.7
O 0.9 0.3 -1.7
N 0.8 0.8 0.5
N 0.2 0.6 1.8
H -0.3 -2.0 -1.1
H -0.4 -1.7 0.7
H 1.2 -1.8 -0.2
H -1.3 1.6 -0.9
H -1.9 0.4 0.3
H -1.8 -0.0 -1.5
H 0.9 1.2 -1.8
H 1.7 0.6 0.5
H 0.3 1.4 2.4
H 0.6 -0.2 2.3

Transition state (Å), 41.8 kcal/mol above it:
C 0.1 -1.6 -0.5
C 0.0 -0.1 -0.6
C -1.4 0.4 -0.4
O 0.7 0.4 -1.7
N 1.0 0.5 0.5
N 0.4 1.0 1.7
H -0.5 -2.1 -1.3
H -0.3 -2.0 0.4
H 1.1 -2.0 -0.6
H -1.4 1.5 -0.5
H -1.8 0.1 0.5
H -2.0 0.1 -1.3
H 1.3 1.1 -0.5
H 1.7 -0.2 0.7
H -0.3 1.7 1.5
H 1.2 1.5 2.2

Product (Å), at +7.4 kcal/mol:
C -0.1 -1.8 -1.1
C -0.2 -0.3 -1.4
C -1.5 0.4 -1.0
O 0.8 0.3 -1.8
N 1.0 0.5 1.4
N 0.9 1.3 2.6
H -0.9 -2.3 -1.6
H -0.2 -2.0 -0.0
H 0.9 -2.2 -1.4
H -1.4 1.4 -1.3
H -1.7 0.3 0.0
H -2.3 -0.1 -1.6
H 1.3 1.0 0.6
H 1.8 -0.1 1.6
H -0.1 1.6 2.6
H 1.5 2.2 2.5

Changing bonds at start, saddle and product (Å; atoms numbered as listed): C2–N5 1.47, 1.57, 3.09; O4–H13 0.96, 1.39, 2.49; N5–H13 2.40, 1.19, 1.01